Isomers, calculated energies in eV (gas phase, electronic energies; best shapes found)

isomer,energy
C=C(C)CC(C)C=C=O,0.00
CC1CC(C)(C)C1=C=O,0.15 ± 0.02
C=C(C)CC(C)C#CO,1.30 ± 0.02
C=CCC(C)(C)C#CO,1.36 ± 0.02

---

isomer,energy
NC(N)SS,0.00
NC(N)(S)S,0.30 ± 0.02
NC([NH3+])S[S-],0.57 ± 0.02

---

isomer,energy
C/C=C(/C=C(F)F)C(=O)F,0.00
C/C=C(F)\C=C(\F)C(=O)F,0.32 ± 0.03
CC=C=CC(F)(F)C(=O)F,0.64 ± 0.03
CC#C[C@H]1C(F)(F)[C@]1(O)F,2.11 ± 0.03
C#CC(C)OC(F)=C(F)F,2.61 ± 0.03

---

isomer,energy
COC(C)(Br)C(C)C,0.00
COC(C)C(C)(C)Br,0.09 ± 0.02
COC(C)(C)C(C)Br,0.14 ± 0.02
COC(C)(C)CCBr,0.18 ± 0.02